Calculated relative energies of isomers, kJ/mol (gas phase, electronic energies; best shapes found; ±2 kJ/mol)

CC1(C)CC[BH-](C#[O+])C1 < CC1(C)CCB2OC2C1 < CC1(C)CCBC(=O)C1 < CC1(CC=O)CBCC1 < C=C(O)BCC=C(C)C < CC1(C)CC[BH2-]C1C#[O+]
0, 8, 46, 52, 113, 119

ClCC1CCCC1 < C=C(CCl)CCC < C=CCC(C)CCl < CC1(CCl)CCC1 < CCCC1(Cl)CC1 < CCC[C@H]1C[C@H]1Cl
0, 61, 63, 70, 87, 95